Calculated barriers (electronic energies, gas phase; relative to separate molecules; closed-shell steps only)

{"reactant": "C/N=C1\\ONS1.CCB1CO1", "reactions_kcal_mol": [{"product": "CCB1OCNO1.CN=C=S", "barrier": 30.6, "error": 0.8}]}


{"reactant": "C#C/C(CC(=O)Cl)=C(\\N)OC", "reactions_kcal_mol": [{"product": "C=C=C(CC(=O)Cl)C(=N)OC", "barrier": 40.1, "error": 0.8, "type": "[1,5] hydrogen shift"}, {"product": "C#C/C(=C(\\N)OC)C(Cl)C=O", "barrier": 58.9, "error": 0.8}, {"product": "C#CC(CC(=O)Cl)C(=N)OC", "barrier": 60.1, "error": 0.8, "type": "[1,3] hydrogen shift"}, {"product": "C#CC(=C=N)CC(=O)Cl.CO", "barrier": 61.7, "error": 0.8, "type": "loss of methanol"}, {"product": "C#CC(C)(CC(=O)Cl)C(N)=O", "barrier": 62.0, "error": 0.8, "type": "[1,3] shift of a group"}]}


{"reactant": "CSC1C[S+]1C(C)(C)C", "reactions_kcal_mol": [{"product": "C[S+](CC=S)C(C)(C)C", "barrier": 72.7, "error": 0.6}, {"product": "CSC1C[S+](C)C1(C)C", "barrier": 86.5, "error": 0.7}]}


{"reactant": "C=CC1(N=O)C=CC1", "reactions_kcal_mol": [{"product": "C=C/C=C(/C=C)N=O", "barrier": 27.7, "error": 0.6, "type": "ring opening"}, {"product": "C=C/C=C(\\C=C)N=O", "barrier": 33.0, "error": 2.1, "type": "ring opening"}, {"product": "O=N[C@]12C[C@@H]3C[C@H]1[C@@H]32", "barrier": 67.0, "error": 0.6}, {"product": "O=N[C@]12C=C[C@H]1CC2", "barrier": 72.3, "error": 0.6}, {"product": "C#C.O=NC1=CCC1", "barrier": 72.7, "error": 0.6, "type": "loss of acetylene"}]}